Computed reactant, transition state and product (gas phase, electronic energies; ±2 kJ/mol)

CCO[C@H](C)[C@H](F)S → CCOC(C)C=S.F (loss of hydrogen fluoride)

Reactant (Å):
C 0.448 1.054 -2.369
C 1.159 0.175 -1.360
O 0.777 0.494 -0.028
C -0.408 -0.142 0.395
C -1.146 0.780 1.336
C -0.070 -1.507 1.001
F -1.261 -2.209 1.118
S 0.833 -1.511 2.547
H 0.739 0.781 -3.384
H 0.703 2.099 -2.202
H -0.632 0.947 -2.289
H 0.966 -0.881 -1.568
H 2.235 0.328 -1.407
H -1.050 -0.366 -0.466
H -1.998 0.271 1.786
H -1.506 1.647 0.786
H -0.476 1.132 2.117
H 0.570 -2.060 0.312
H -0.037 -0.762 3.232

Transition state (Å), 199 kJ/mol above it:
C 0.298 0.928 -2.438
C 1.106 0.089 -1.470
O 0.903 0.500 -0.123
C -0.283 -0.010 0.468
C -0.906 1.047 1.342
C 0.201 -1.243 1.199
F -1.292 -2.082 1.567
S 0.747 -1.245 2.838
H 0.495 0.615 -3.462
H 0.565 1.977 -2.336
H -0.771 0.825 -2.255
H 0.867 -0.973 -1.583
H 2.172 0.209 -1.654
H -0.988 -0.334 -0.303
H -1.760 0.641 1.881
H -1.236 1.875 0.717
H -0.179 1.409 2.064
H 0.617 -1.994 0.535
H -0.711 -1.967 2.569

Product (Å), at 14 kJ/mol:
C -0.203 -0.058 -2.417
C 1.009 -0.153 -1.514
O 0.949 0.764 -0.425
C 0.111 0.337 0.627
C -0.134 1.535 1.529
C 0.798 -0.748 1.413
F -2.771 -1.401 0.993
S 0.084 -2.012 2.121
H -0.083 -0.725 -3.269
H -0.318 0.959 -2.785
H -1.117 -0.344 -1.897
H 1.135 -1.174 -1.140
H 1.913 0.112 -2.060
H -0.843 -0.036 0.250
H -0.804 1.266 2.344
H -0.589 2.327 0.938
H 0.806 1.900 1.939
H 1.874 -0.609 1.509
H -1.972 -1.670 1.398

Bond lengths, start to saddle to product (Å; atoms in order): C6–F7 1.39, 1.75, 3.65; S8–H19 1.34, 1.65, 2.21; F7–H19 2.84, 1.16, 0.93